Computed activation energies (gas phase, no zero-point energy; closed-shell steps only)

Reactions of C=C(C=N)C(C)(CN)CNN

| product | barrier (kJ/mol) | kind |
|---|---|---|
| C[C@@]1(CNN)CNC[C@@H]1C=N | 235 ± 3 |  |
| C=CC(C)(CNN)CNC=N | 337 ± 3 |  |

---

Reactions of C=C1CC(C)(SC)C1=C

| product | barrier (kJ/mol) | kind |
|---|---|---|
| C=C1CC(C)=C1C.C=S | 177 ± 3 |  |
| CSC1(C)CC2=C1CC2 | 293 ± 3 | ring closure (ring of 4) |
| C#CCC(C)(C=C)SC | 381 ± 9 |  |

---

Reactions of C=CSC(=O)COS

| product | barrier (kJ/mol) | kind |
|---|---|---|
| C=COC(=S)COS | 240 ± 2 | [1,3] shift of a group |
| O=C1COSCCS1 | 243 ± 2 |  |
| C=CSC=O.C=[O+][S-] | 257 ± 2 |  |
| C[C@@H]1SC(=O)[C@@H]1OS | 282 ± 9 |  |
| C=CS/C(O)=C\OS | 299 ± 2 | [1,3] hydrogen shift |

---

Reactions of C[C@@H]1O[C@H](O)SC[C@H]1N

| product | barrier (kJ/mol) | kind |
|---|---|---|
| C[C@H](OC=O)[C@H](N)CS | 173 ± 3 |  |
| C[C@H](O)[C@H](N)CSC=O | 215 ± 3 |  |
| C[C-]1O[C@H](O)SC[C@H]1[NH3+] | 295 ± 3 | [1,3] hydrogen shift |